Isomers, calculated energies in kJ/mol (gas phase, no zero-point energy; best shapes found; from a machine-learned potential, ±3 kJ/mol)

| isomer | energy |
|---|---|
| CC1=C(Cl)C(=N)COC1 | 0 |
| CC1=COCC(N)=C1Cl | 0 |
| COC/C(C)=C(/Cl)C#N | 47 |
| C/C(=C\Cl)COCC#N | 48 |
| C[C@H]1[C@@H]2OCC(=N)[C@]12Cl | 71 |

| isomer | energy |
|---|---|
| C=C[Si](F)(CCC)NC | 0 |
| CCC[Si]1(F)CCN1C | 14 |
| CCC[Si@]1(F)[C@H](C)N1C | 122 |
| CCC[Si@]1(F)[C@@H](C)N1C | 123 |